Computed reactions and their energies (gas phase, no zero-point energy; products apart; closed-shell steps only; ±2 kJ/mol)

C[C@H]1[C@@:2](N2CC2)([BH:1]C)[CH2:3]1 → CC(/[C:2](N1CC1)=[B:1]/C)[CH3:3] (rearrangement): broken B1–H4, C2–C3; formed C3–H4; ΔE = +51 kJ/mol

C[C@@H]1C[C@@:2]1([BH:1]C)[N:3]1C[CH2:4]1 → CC1C/[C:2]1=[N:3]/C[CH2:4][BH:1]C (rearrangement): broken B1–C2, N3–C4; formed B1–C4; ΔE = -16 kJ/mol

C[C@@H]1C[C@@:2]1([BH:1]C)[N:3]1C[CH2:4]1 → CC1C/[C:2]1=[N:3]\C[CH2:4][BH:1]C (rearrangement): broken B1–C2, N3–C4; formed B1–C4; ΔE = -18 kJ/mol

CB[C@@:1]1(N2CC2)[CH2:2][C@H:3]1C → CB[CH:1](N1CC1)/[CH:2]=[CH:3]/C (rearrangement): broken C1–C3, C2–H4; formed C1–H4; ΔE = -15 kJ/mol

CB[C@@:1]1(N2CC2)[CH2:2][C@H:3]1C → CB/[C:1](N1CC1)=[CH:2]\[CH2:3]C (rearrangement): broken C1–C3, C2–H4; formed C3–H4; ΔE = -39 kJ/mol

* * *

CCCC(N)[C:1](C)([CH3:2])[OH:3] → CCCC(N)[C:1](C)=[O:3].[CH4:2] (loss of methane): broken C1–C2, O3–H4; formed C2–H4; ΔE = +32 kJ/mol

CC[CH2:1][CH:2](C(C)(C)O)[NH2:3] → CC(C)(O)[CH:2]=[NH:3].CC[CH3:1] (fragmentation): broken C1–C2, N3–H4; formed C1–H4; ΔE = +65 kJ/mol

CC[CH2:1][CH:2](N)[C:3](C)(C)O → CC/[CH:1]=[CH:2]/N.C[CH:3](C)O (fragmentation): broken C1–H4, C2–C3; formed C3–H4; ΔE = +96 kJ/mol

* * *

FC1=[N:3][CH:2]([OH:1])CO1 → FC(OC[CH:2]=[O:1])=[NH:3] (rearrangement): broken O1–H4, C2–N3; formed N3–H4; ΔE = +28 kJ/mol

O[CH:1]1N=C(F)[O:3][CH2:2]1 → O/[C:1](=N/C(F)=[O:3])[CH3:2] (rearrangement): broken C1–H4, C2–O3; formed C2–H4; ΔE = -94 kJ/mol

FC1=N[CH:2]([OH:1])[CH2:3][O:4]1 → FC(/N=[CH:2]\[CH2:3][OH:1])=[O:4] (rearrangement): broken O1–C2, C3–O4; formed O1–C3; ΔE = -3 kJ/mol

F[C:3]1=N[CH:2]([OH:1])CO1 → F[C:3]1([OH:1])N=[CH:2]CO1 ([1,3] shift of a group): broken O1–C2; formed O1–C3; ΔE = -20 kJ/mol

FC1=N[CH:2]([OH:1])[CH2:3]O1 → F/C(=N/[CH:2]=[O:1])O[CH3:3] (rearrangement): broken O1–H4, C2–C3; formed C3–H4; ΔE = +32 kJ/mol

* * *

CC/C(=C/[OH:1])[CH2:2][Cl:3] → CCC(C=[O:1])=[CH2:2].[ClH:3] (loss of hydrogen chloride): broken O1–H4, C2–Cl3; formed Cl3–H4; ΔE = +28 kJ/mol

CC/[C:1](=C/[OH:2])CCl → CC[CH:1](C=[O:2])CCl ([1,3] hydrogen shift): broken O2–H3; formed C1–H3; ΔE = -28 kJ/mol

C[CH2:1]/[C:2](CCl)=[CH:3]/O → C[C@@H:1]1[C@H:2](CCl)[C@H:3]1O (rearrangement): broken C1–H4; formed C1–C3, C2–H4; ΔE = +46 kJ/mol